Isomers by computed energy, kJ/mol (electronic energies, gas phase; best shapes found; machine-learned potential, ±4 kJ/mol)

isomer,energy
NC[C@@H]1C(=O)NC(=O)[C@H]1c1ccccc1,0
NC[C@@H]1C(=O)N=C(O)[C@H]1c1ccccc1,66
NC[C@@H]1C(O)=NC(=O)[C@H]1c1ccccc1,74